Computed reactions, easiest found (electronic energies, gas phase; relative to separate molecules; products apart, ions in contact; closed-shell steps only; from a machine-learned potential)

{"reactant": "C=C/N=C\\CF.O/C(F)=C\\OP", "reactions_kcal_mol": [{"product": "C=CNC(CF)O/C(F)=C\\OP", "barrier": 18.6, "reaction_energy": -15.2, "error": 0.9, "type": "addition"}, {"product": "C[C@H](/N=C\\CF)[C@@H](OP)C(=O)F", "barrier": 19.7, "reaction_energy": -47.3, "error": 0.8, "type": "addition"}, {"product": "CC=[N+]=CCF.O/C(F)=C\\O[PH-]", "barrier": 23.9, "reaction_energy": 19.3, "error": 2.2, "type": "hydrogen transfer between molecules"}]}

* * *

{"reactant": "COC(C)(CN)C1(OC)CC1", "reactions_kcal_mol": [{"product": "C/C=C(/OC)C(C)(CN)OC", "barrier": 70.5, "reaction_energy": -8.5, "error": 0.8}, {"product": "C=C(C)C(C)(CN)OC.C=O", "barrier": 73.6, "reaction_energy": 2.2, "error": 0.8, "type": "loss of formaldehyde"}, {"product": "C=C[C@H](OC)[C@](C)(CN)OC", "barrier": 75.5, "reaction_energy": -4.2, "error": 0.8}, {"product": "C=N.COC(C)C1(OC)CC1", "barrier": 108.0, "reaction_energy": 21.7, "error": 0.8}]}

* * *

{"reactant": "C=NS[C@H]1[C@H]2N=N[C@]1(F)N2", "reactions_kcal_mol": [{"product": "C=N/[S+]=C/C1[N-]N=C(F)N1", "barrier": 31.6, "reaction_energy": 23.6, "error": 2.2, "type": "ring opening"}, {"product": "C=NS[C@H]1N2N=CN[C@]12F", "barrier": 32.7, "reaction_energy": -9.9, "error": 2.2, "type": "[1,3] shift of a group"}]}

* * *

{"reactant": "CO/C(C)=C\\C(C)(C)CO", "reactions_kcal_mol": [{"product": "COC1(C)CC(C)(C)CO1", "barrier": 59.7, "reaction_energy": -18.6, "error": 0.4}, {"product": "C=O.CO/C(C)=C\\C(C)C", "barrier": 91.6, "reaction_energy": 20.4, "error": 0.4, "type": "loss of formaldehyde"}]}

* * *

{"reactant": "C/C=C(/[SiH3])C(C)O", "reactions_kcal_mol": [{"product": "CC=C=CC.O[SiH3]", "barrier": 45.4, "reaction_energy": 4.5, "error": 0.5}, {"product": "C=C/C([SiH3])=C/C.O", "barrier": 61.7, "reaction_energy": 12.5, "error": 0.5, "type": "loss of water"}, {"product": "C=C/C([SiH3])=C\\C.O", "barrier": 69.2, "reaction_energy": 14.3, "error": 0.5, "type": "loss of water"}, {"product": "CC[C@]1([SiH3])O[C@H]1C", "barrier": 72.7, "reaction_energy": 13.4, "error": 0.5}, {"product": "C.C=C/C([SiH3])=C/O", "barrier": 76.1, "reaction_energy": 15.4, "error": 0.5, "type": "loss of methane"}]}

* * *

{"reactant": "CC#C/C(C)=C(\\N)C(C)(C)O", "reactions_kcal_mol": [{"product": "CC1=CC1(C)C(=N)C(C)(C)O", "barrier": 72.2, "reaction_energy": 17.6, "error": 2.2}]}

* * *

{"reactant": "CCC(C)OC(C)(C)O", "reactions_kcal_mol": [{"product": "CC(C)=O.CCC(C)O", "barrier": 44.4, "reaction_energy": 10.1, "error": 0.4, "type": "loss of acetone"}, {"product": "C=CCC.CC(C)(O)O", "barrier": 69.0, "reaction_energy": 17.1, "error": 0.4}, {"product": "C.CCC(C)OC(C)=O", "barrier": 79.2, "reaction_energy": -5.5, "error": 0.4, "type": "loss of methane"}]}

* * *

{"reactant": "CC1=C=C(N)PCN1", "reactions_kcal_mol": [{"product": "CC1=CC(=N)PCN1", "barrier": 33.3, "reaction_energy": -35.5, "error": 0.6, "type": "[1,3] hydrogen shift"}, {"product": "CC1=C([C]N)PCN1", "barrier": 38.2, "reaction_energy": -6.6, "error": 0.6, "type": "[1,2] shift of a group"}, {"product": "CC1=[C-]C([NH3+])=PCN1", "barrier": 52.8, "reaction_energy": 32.4, "error": 0.7, "type": "[1,3] hydrogen shift"}]}

* * *

{"reactant": "C=C(CO)C(O)=C=CN", "reactions_kcal_mol": [{"product": "C=C(CO)C([O-])=C=C[NH3+]", "barrier": 35.1, "reaction_energy": 29.5, "error": 0.6, "type": "[1,5] hydrogen shift"}, {"product": "CC1(CO)C(O)=C1C=N", "barrier": 54.3, "reaction_energy": 16.5, "error": 0.6}, {"product": "CC1(C(O)=C=CN)CO1", "barrier": 68.1, "reaction_energy": 9.2, "error": 0.7}, {"product": "C=C(CO)/C(O)=C\\C=N", "barrier": 73.8, "reaction_energy": -17.4, "error": 0.6, "type": "[1,3] hydrogen shift"}]}

* * *

{"reactant": "CC/C(C)=C/OC(C)[SiH2]N", "reactions_kcal_mol": [{"product": "C=C[SiH2]N.CCC(C)C=O", "barrier": 41.7, "reaction_energy": 5.5, "error": 0.7}, {"product": "CC/C(C)=C/O[SiH2]C(C)N", "barrier": 54.0, "reaction_energy": -11.4, "error": 0.8}, {"product": "CC[C@]1(C)CO[C@@H](C)[Si@@H]1N", "barrier": 55.4, "reaction_energy": -19.0, "error": 0.8}, {"product": "CC[C@]1(C)CO[C@H](C)[SiH2]N1", "barrier": 77.8, "reaction_energy": -9.6, "error": 0.7}]}

* * *

{"reactant": "CCC/C=C1/CN1", "reactions_kcal_mol": [{"product": "CCCC=C=NC", "barrier": 55.0, "reaction_energy": -13.5, "error": 0.5}, {"product": "CCC/C=C/C=N", "barrier": 62.8, "reaction_energy": -28.1, "error": 0.5}, {"product": "CCC[C@H]1[C@@H]2CN12", "barrier": 68.2, "reaction_energy": 3.9, "error": 0.5}]}

* * *

{"reactant": "CCP1CCOCC1C", "reactions_kcal_mol": [{"product": "C=C(C)P(CC)CCO", "barrier": 78.4, "reaction_energy": 11.9, "error": 0.6}, {"product": "CCP(CC=O)C(C)C", "barrier": 89.1, "reaction_energy": 0.6, "error": 2.1}]}